C=C/C=C/C(C)(C)C with 4 partners: lowest computed barriers found (electronic energies, gas phase; relative to separate molecules; machine-learned potential, ±0.6 kcal/mol)

furan: CC(C)(C)/C=C/[C@@H]1C[C@H]2C=C[C@@H]1O2, barrier 24.9 kcal/mol, ΔE -9.4 kcal/mol
methanethiol: CSC/C=C\CC(C)(C)C, barrier 35.0 kcal/mol, ΔE -19.9 kcal/mol
formic acid: CC(C)(C)[C@@H]1C=CC[C@@H](O)O1, barrier 35.4 kcal/mol, ΔE -10.6 kcal/mol
hydrogen fluoride: C=CCC(F)C(C)(C)C, barrier 46.3 kcal/mol, ΔE -10.1 kcal/mol